Computed reactions, easiest found (electronic energies, gas phase; relative to separate molecules; ±0.7 kcal/mol)

reactant: BC.c1c[nH]c(C2CC2)c1
product: CBC1C=C(C2CC2)NC1
reaction energy: -10.6 kcal/mol
barrier: 8.7 kcal/mol

reactant: BC.c1c[nH]c(C2CC2)c1
product: C[BH2-]C1C=CC(=C2CC2)[NH2+]1
reaction energy: 30.6 kcal/mol
barrier: 97.4 kcal/mol

reactant: BC.c1ccc(Oc2ccc[nH]2)cc1
product: CBC1C=CCC(Oc2ccc[nH]2)=C1
reaction energy: -1.9 kcal/mol
barrier: 43.3 kcal/mol

reactant: BC.N#Cc1ccc(-c2ccc[nH]2)cc1
product: CBC1C=C(C#N)C=C/C1=C1/CC=CN1
reaction energy: 13.3 kcal/mol
barrier: 35.5 kcal/mol

reactant: BC.CS(=O)c1ccc[nH]1
product: CBC1C=CC(S(C)=O)N1
reaction energy: -6.5 kcal/mol
barrier: 34.5 kcal/mol

reactant: BC.CS(=O)c1ccc[nH]1
product: BCC1(S(C)=O)C=CCN1
reaction energy: 2.6 kcal/mol
barrier: 48.0 kcal/mol